[1,3] hydrogen shift, calculated (electronic energies, gas phase; closed-shell steps only; ±3 kJ/mol)

barrier, reaction energy in kJ/mol
C=C=C(CC(=O)S)C(C)Cl | C=C=C(CC(O)=S)C(C)Cl | 141 | +13
C/C=C(/NC)C(=O)SCCF | CC/C(=N/C)C(=O)SCCF | 284 | +2
COC([SiH3])C(=S)NO | COC([SiH3])/C(S)=N\O | 166 | +27
O=C1C=C(P)CC1 | OC1=C=C(P)CC1 | 325 | +249
CN[C@]1(CO)CN[C@H]1F | C[NH2+][C@]1([CH-]O)CN[C@H]1F | 322 | +303
CC(C)C(=O)OC(=O)N=N | CC(C)=C(O)OC(=O)N=N | 336 | +64
[O-]/C(O)=N\Cc1ccco1 | O=C([O-])NCc1ccco1 | 117 | -41
CCCNC(S)CC | CCC[NH2+]C([S-])CC | 118 | +74
NC1=CC(F)SC1 | N=C1CSC(F)C1 | 289 | +2
CC1COCC=C1N | CC1COCCC1=N | 278 | -16